Easiest reactions found, calculated (gas phase, no zero-point energy; products apart; closed-shell steps only; ±0.02 eV)

Start: CNC(=O)C(N)CF

| product | barrier (eV) | reaction energy (eV) |
|---|---|---|
| C/N=C(/O)C(N)CF | 2.26 | 0.82 |
| C=C(N)C(=O)NC.F | 2.73 | 0.33 |
| CN[C@@]1(O)N[C@@H]1CF | 2.84 | 1.70 |
| CNC(=O)C([NH3+])[CH-]F | 3.05 | 2.88 |
| CN=C=O.NCCF | 3.94 | 0.95 |

Start: COCNC(=O)CN

| product | barrier (eV) | reaction energy (eV) |
|---|---|---|
| COC/N=C(/O)CN | 2.25 | 0.79 |
| C=NC(=O)CN.CO | 2.51 | 1.31 |
| COCNC1(O)CN1 | 2.83 | 1.72 |
| COCN/C(O)=C\N | 2.99 | 1.05 |
| COC[NH2+]/C([O-])=C/N | 3.41 | 2.04 |
| C=O.COC(=N)CN | 3.81 | 1.34 |
| C=O.CNC(=O)CN | 3.82 | 0.58 |
| CN.COCN=C=O | 4.69 | 0.99 |

Start: C#CC(N)C(=O)NCP(C)C

| product | barrier (eV) | reaction energy (eV) |
|---|---|---|
| C#C/C(N)=C(\O)NCP(C)C | 2.81 | 0.66 |
| CP(C)CNC1OC=C=C1N | 3.25 | 1.48 |
| C#CCN.CP(C)CN=C=O | 3.79 | 0.85 |
| CP(C)CN1CC=C(N)C1=O | 3.81 | -1.73 |